Substituent effects on [R]CC(Cl)CO (loss of formaldehyde), calculated (gas phase, no zero-point energy; products apart; closed-shell steps only; lowest routes found)

R = dimethylamino: CN(C)CC(Cl)CO → C=O.CN(C)CCCl

| R | barrier (kcal/mol) | reaction energy (kcal/mol) |
|---|---|---|
| acetoxy | 98.9 ± 0.7 | +21.8 ± 0.6 |
| 2-thienyl | 99.9 ± 0.7 | +22.6 ± 0.7 |
| H | 98.4 ± 0.4 | +22.0 ± 0.3 |
| dimethylamino | 99.2 ± 0.6 | +22.3 ± 0.6 |
| 4-(trifluoromethyl)phenyl | 101.1 ± 1.1 | +22.6 ± 1.1 |